Computed reactions, easiest found (gas phase, no zero-point energy; products apart; ±0.7 kcal/mol)

**C=C(C)C(N)(O)CNC(C)=O**

| product | reaction energy (kcal/mol) | barrier (kcal/mol) | kind |
|---|---|---|---|
| C=C(C)C(=O)CNC(C)=O.N | 6.5 | 35.9 | loss of ammonia |
| C=C(C)C(=N)CNC(C)=O.O | 11.7 | 58.6 | loss of water |
| C=C(C)[C@@]1(O)CN[C@](C)(O)N1 | 11.9 | 69.1 |  |
| C=CC.CC(=O)NCC(=N)O | 11.5 | 99.1 | loss of propene |

**CC#CCC(N)(O)CC#N**

| product | reaction energy (kcal/mol) | barrier (kcal/mol) | kind |
|---|---|---|---|
| C=C=N.CC#CCC(N)=O | 26.0 | 46.0 |  |
| C=C=CC.N#CCC(N)=O | 4.7 | 46.9 |  |
| C=C=CC.N#CCC(=N)O | 17.0 | 53.0 |  |
| CC#CCC(=N)CC#N.O | 16.4 | 59.5 | loss of water |
| CC#CCC(N)=O.CC#N | -1.9 | 60.2 |  |
| CC1=C=CC(N)(O)CC1=N | 25.9 | 112.3 |  |

**CC(C)(C)CC(N)(O)C1CC1**

| product | reaction energy (kcal/mol) | barrier (kcal/mol) | kind |
|---|---|---|---|
| CC(C)(C)CC(=O)C1CC1.N | 1.0 | 43.8 | loss of ammonia |